Dissociation: 6 computed examples (gas phase, electronic energies; products in contact; machine-learned potential)

(barrier, reaction energy; kJ/mol)
OCN(Br)NSCOCS → OC/N=[NH+]/SCOCS.[Br-]: 15 ± 3, -35 ± 3
NC1(Cl)C([SiH3])=C1Cl → [Cl-].[NH2+]=C1C([SiH3])=C1Cl: 61 ± 2, 14 ± 2
C[Si@H]1CN[C@@]1(Cl)CN → C[SiH]1C[NH+]=C1CN.[Cl-]: 65 ± 2, 33 ± 2
CN[C@H](Br)[C@H](C)C=O → C/[NH+]=C/C(C)C=O.[Br-]: 65 ± 2, 20 ± 3
C/N=N\CC(C)=C=C=S → C=C(C)C#C[S-].C[N+]#N: 94 ± 9, 82 ± 9
CCPN(O)C(C)SC → CC[PH]#[N+]C(C)SC.[OH-]: 216 ± 9, 184 ± 9